Isomers by computed energy, kJ/mol (gas phase, no zero-point energy; best shapes found; ±2 kJ/mol)

C[C@@H]1CC(O)=C[C@H]1CCN  0
CC(C)C(C=C=O)CCN  51
CC(C)[C@@H]1/C(=C/O)[C@@H]1CN  134
CC(C)C(C#CO)CCN  168

CO[C@H](O)[C@](C)(F)NC(C)=O  0
CO[C@@]1(C)N[C@@](C)(F)[C@@H](O)O1  32
CO[C@](C)(O)N[C@@](C)(F)C=O  81
C=C(OC)O[C@H](O)[C@@](C)(N)F  127

CC(=S)C=C=O  0
O=C/C=C1\CS1  58
OC=C=C1CS1  166
O/C=C\C1=CS1  185

C[C@@H]1CS[C@H](O)CO1  0
COC(C)CSC=O  27
C=C(O)SCC(C)O  29
CC(CS)OCC=O  62
C=CCSC(O)CO  66
C=C(C)OCC(O)S  68